Computed activation energies (electronic energies, gas phase; ±0.7 kcal/mol)

{"reactant": "C/C=C(\\Br)CC1=C(C)NC1", "reactions_kcal_mol": [{"product": "C=C(C/C(Br)=C/C)C(C)=N", "barrier": 30.7, "type": "ring opening"}, {"product": "C=C[C@@]1(Br)C[C@]12CN[C@H]2C", "barrier": 61.4}, {"product": "[CH2-]C1=C(C/C(Br)=C/C)C[NH2+]1", "barrier": 77.8, "type": "[1,3] hydrogen shift"}]}